Lowest calculated barriers found (gas phase, electronic energies; relative to separate molecules; products apart, ions in contact; ±0.8 kcal/mol)

C=CC(C)(C(=O)Cl)[Si]1=C(C)O1

| product | barrier (kcal/mol) | reaction energy (kcal/mol) | kind |
|---|---|---|---|
| C=C[C@](C)(C(=O)Cl)[C@@]1(C)[O+]=[Si-]1 | 25.8 | -13.8 | [1,2] shift of a group |
| C=C1[Si@H](C(C)=O)[C@]1(C)C(=O)Cl | 35.6 | 1.9 |  |
| C=C/[Si](C(C)=O)=C(\C)C(=O)Cl | 39.2 | -6.2 |  |


C=C=C(C)C/C(C)=N/C

| product | barrier (kcal/mol) | reaction energy (kcal/mol) | kind |
|---|---|---|---|
| C=C1CC(C)(NC)C1=C | 51.5 | 0.1 |  |


C#COC(C)(CO)SC

| product | barrier (kcal/mol) | reaction energy (kcal/mol) | kind |
|---|---|---|---|
| C=C=O.CS/C(C)=C/O | 31.9 | -17.8 | loss of ketene |
| C=C1OCC(C)(SC)O1 | 54.2 | -40.1 |  |
| CSC1(C)COC[C]O1 | 64.6 | 13.9 |  |


CPC(O)(F)Cl.CSC1=CCN1

| product | barrier (kcal/mol) | reaction energy (kcal/mol) | kind |
|---|---|---|---|
| CPC(=O)F.CSC1=[NH+]CC1.[Cl-] | 1.3 | -23.4 | loss of chloride |


C[C@]1(F)C[C@@H]1N.O=C1OCN=C1F

| product | barrier (kcal/mol) | reaction energy (kcal/mol) | kind |
|---|---|---|---|
| CC(F)(C=N)CC1=NCOC1=O.F | 37.3 | -28.3 |  |
| C[C@]1(F)C[C@@H]1NC(=O)OC/N=C/F | 61.0 | -16.1 |  |


CS/C(N)=N\O.N#CP1C2=CC21

| product | barrier (kcal/mol) | reaction energy (kcal/mol) | kind |
|---|---|---|---|
| CS/C(=N\O)NC1C=CP1C#N | 22.1 | -65.5 |  |
| CS/C(N)=N\OC(=N)P1C2=CC21 | 58.8 | -7.9 | addition |
| CS/C(=N\O)NC(=N)P1C2=CC21 | 69.7 | -6.4 | addition |